Calculated reaction path (electronic energies, gas phase; ±3 kJ/mol)

O=COCc1cccs1 → C=C1SC=CC1OC=O ([3,3] sigmatropic shift)

15
reactant, positions in Å
C -1.321 -0.793 -0.066
O -1.183 -1.376 1.252
C -0.171 -2.241 1.385
O 0.587 -2.576 0.517
C -0.398 0.358 -0.264
C 0.853 0.343 -0.820
C 1.467 1.622 -0.821
C 0.671 2.583 -0.263
S -0.823 1.939 0.260
H -2.362 -0.487 -0.112
H -1.128 -1.559 -0.812
H -0.142 -2.605 2.415
H 1.309 -0.561 -1.193
H 2.452 1.822 -1.214
H 0.884 3.630 -0.137

15
transition state, 210 kJ/mol above the reactant
C -1.698 -0.679 -0.551
O -0.833 -2.093 1.013
C 0.196 -1.518 1.419
O 1.179 -1.155 0.697
C -0.734 0.273 -0.513
C 0.617 0.038 -0.896
C 1.442 1.165 -0.645
C 0.780 2.135 0.047
S -0.857 1.766 0.388
H -2.664 -0.534 -0.092
H -1.553 -1.560 -1.152
H 0.265 -1.258 2.488
H 0.876 -0.771 -1.558
H 2.484 1.222 -0.911
H 1.192 3.070 0.392

15
product, 80 kJ/mol relative to the reactant
C -2.019 -0.365 -0.203
O 0.200 -2.700 -0.009
C 0.761 -2.073 0.847
O 0.980 -0.755 0.849
C -0.947 0.422 -0.097
C 0.485 -0.025 -0.312
C 1.315 1.209 -0.426
C 0.666 2.337 -0.121
S -1.025 2.145 0.283
H -3.016 0.016 -0.038
H -1.898 -1.409 -0.449
H 1.185 -2.508 1.757
H 0.555 -0.692 -1.169
H 2.361 1.167 -0.682
H 1.091 3.328 -0.101

Changing bonds at start, saddle and product (Å; atoms numbered as listed): C1-O2 1.45, 2.28, 3.23; O4-C6 3.22, 2.07, 1.46


CC1=NS[C@@](C)(Cl)P[C@@H]1O → CC1=NSC(C)=PC1O.Cl (loss of hydrogen chloride)

19
reactant, positions in Å
C -2.257 -0.476 -1.928
C -1.189 -0.435 -0.876
N -1.233 -1.325 0.043
S -0.202 -1.544 1.330
C 1.179 -0.382 1.213
C 1.798 -0.273 2.599
Cl 2.451 -1.009 0.082
P 0.482 1.234 0.637
C -0.134 0.644 -1.017
O -0.592 1.758 -1.769
H -2.861 -1.367 -1.787
H -1.808 -0.480 -2.921
H -2.895 0.406 -1.876
H 1.064 0.122 3.301
H 2.132 -1.252 2.938
H 2.660 0.391 2.563
H 1.684 1.788 0.151
H 0.701 0.232 -1.586
H -1.252 2.227 -1.249

19
transition state, 134 kJ/mol above the reactant
C -2.447 -0.309 -1.723
C -1.239 -0.474 -0.862
N -1.254 -1.430 -0.003
S 0.012 -1.712 1.055
C 0.771 -0.290 1.414
C 1.662 -0.291 2.615
Cl 3.147 -0.165 -0.258
P 0.382 1.251 0.580
C -0.084 0.473 -1.048
O -0.322 1.461 -2.024
H -3.162 -1.097 -1.508
H -2.154 -0.328 -2.771
H -2.907 0.663 -1.539
H 1.112 0.153 3.448
H 1.966 -1.300 2.885
H 2.547 0.298 2.392
H 1.798 1.307 0.223
H 0.807 -0.088 -1.359
H -0.906 2.136 -1.667

19
product, 7 kJ/mol relative to the reactant
C -2.647 -0.173 -1.504
C -1.338 -0.452 -0.839
N -1.248 -1.454 -0.046
S 0.172 -1.713 0.831
C 0.721 -0.148 1.311
C 1.421 -0.119 2.645
Cl 3.985 -0.286 -0.297
P 0.432 1.256 0.412
C -0.156 0.426 -1.148
O -0.404 1.348 -2.190
H -3.373 -0.919 -1.199
H -2.528 -0.172 -2.585
H -3.004 0.817 -1.221
H 0.751 -0.449 3.436
H 2.285 -0.785 2.633
H 1.774 0.886 2.869
H 2.855 0.233 0.027
H 0.651 -0.243 -1.473
H -0.622 2.204 -1.815

Changing bonds at start, saddle and product (Å; atoms numbered as listed): C5-Cl7 1.81, 2.91, 3.64; P8-H17 1.41, 1.46, 2.66; Cl7-H17 2.90, 2.05, 1.28